Isomers, calculated energies in kcal/mol (gas phase, electronic energies; best shapes found; ±0.7 kcal/mol)

isomer,energy
Clc1cc[nH]c1,0.0
ClC1=CCN=C1,13.8
ClC1=CN=CC1,15.9
[C-]#[N+]C/C=C/Cl,36.8
ClC1=CCN[C]1,47.8

isomer,energy
C=C(C)N1C=N[C@](C)(F)[Si@@H]1C,0.0
C=C(C)N1[C]N[C@](C)(F)[Si@@H]1C,22.2
C=C(C)N1C=[NH+]C(C)(F)[Si-]1C,25.3
C=C([CH2-])[NH+]1C=NC(C)(F)[SiH]1C,72.2

isomer,energy
O=C(Br)O[C@H]1COC[C@@H]1Cl,0.0
C=C(CO)C(Cl)OC(=O)Br,10.7
Cl[C@H]1O[C@@]2(Br)OC[C@@H]1CO2,12.7
O=C(Br)OC(Cl)C1COC1,19.4
O[C@]1(Br)O[C@@H](Cl)[C@H]2CO[C@H]21,20.8
O=C(Br)OC(Cl)[C-]1C[OH+]C1,100.6

isomer,energy
C=N/C([O-])=C/[N+](C)=O,0.0
C=NC(=O)/C=N\OC,3.7
C=N/C(=C/N=O)OC,24.1
COC1=NCC1N=O,24.8